Isomers, calculated energies in kcal/mol (gas phase, no zero-point energy; best shapes found; ±0.7 kcal/mol)

isomer,energy
CC#CC1=NN(C)/C1=C/C,0
C=CC1=C(C#CC)NN1C,6
CC#CC(=C=CC)/N=N/C,9
C=C=C=C1N=[N+](C)[C-]1CC,35